Calculated reactions (gas phase, no zero-point energy; relative to separate molecules; closed-shell steps only; machine-learned potential)

{
  "reactant": "C#N.C=Cc1ccc(C(F)(F)F)cc1",
  "reactions_kcal_mol": [
    {
      "product": "FC(F)(F)C1=CC2N=CCC=C2C=C1",
      "barrier": 34,
      "error": 1,
      "type": "[4+2] cycloaddition"
    },
    {
      "product": "C=CC1=C[C@@H]2N=C[C@H]1C=C2C(F)(F)F",
      "barrier": 45,
      "error": 1,
      "type": "[4+2] cycloaddition"
    },
    {
      "product": "C=C[C@]12C=C[C@](C(F)(F)F)(C=C1)C=N2",
      "barrier": 45,
      "error": 1,
      "type": "[4+2] cycloaddition"
    },
    {
      "product": "C/C=C1/C=CC(C(F)(F)F)=CC1C#N",
      "barrier": 52,
      "error": 1,
      "type": "addition"
    },
    {
      "product": "C=CC1=C=CC(C=N)(C(F)(F)F)C=C1",
      "barrier": 99,
      "error": 1,
      "type": "addition"
    },
    {
      "product": "C=CC1=C=CC(C(F)(F)F)=CC1C=N",
      "barrier": 100,
      "error": 1,
      "type": "addition"
    },
    {
      "product": "C=CC1(C=N)C=C=C(C(F)(F)F)C=C1",
      "barrier": 102,
      "error": 1,
      "type": "addition"
    }
  ]
}


{
  "reactant": "CP(C)C(CN)C[N+](=O)[O-]",
  "reactions_kcal_mol": [
    {
      "product": "CP(C)(=O)C(CN)CN=O",
      "barrier": 42,
      "error": 2,
      "type": "[1,4] shift of a group"
    },
    {
      "product": "C=C(CN)P(C)C.O=NO",
      "barrier": 50,
      "error": 1
    },
    {
      "product": "CP(C)C(CN)CON=O",
      "barrier": 60,
      "error": 1,
      "type": "[1,2] shift of a group"
    }
  ]
}


{
  "reactant": "O=[N+]([O-])/C=C\\O[N+](=O)[O-]",
  "reactions_kcal_mol": [
    {
      "product": "O=C/C=[N+](/[O-])O[N+](=O)[O-]",
      "barrier": 19,
      "error": 1,
      "type": "[1,5] shift of a group"
    },
    {
      "product": "O=C=C[N+](=O)[O-].O=NO",
      "barrier": 43,
      "error": 1
    },
    {
      "product": "O=[N+]([O-])OC=C=[N+]([O-])O",
      "barrier": 60,
      "error": 1,
      "type": "[1,3] hydrogen shift"
    }
  ]
}


{
  "reactant": "C=CF.CCO",
  "reactions_kcal_mol": [
    {
      "product": "CCOC(C)F",
      "barrier": 49,
      "error": 1,
      "type": "addition"
    },
    {
      "product": "CCOCCF",
      "barrier": 60,
      "error": 1,
      "type": "addition"
    },
    {
      "product": "C=CC(C)O.F",
      "barrier": 81,
      "error": 1
    }
  ]
}


{
  "reactant": "CCO/C=C(/C=O)CC",
  "reactions_kcal_mol": [
    {
      "product": "C=C.CCC(C=O)C=O",
      "barrier": 53,
      "error": 1,
      "type": "loss of ethylene"
    },
    {
      "product": "CC.CC=C(C=O)C=O",
      "barrier": 69,
      "error": 1,
      "type": "loss of ethane"
    }
  ]
}


{
  "reactant": "CN(C)C(N)([SiH3])S",
  "reactions_kcal_mol": [
    {
      "product": "C[NH+](C)C(N)([SiH3])[S-]",
      "barrier": 26,
      "error": 1,
      "type": "[1,3] hydrogen shift"
    },
    {
      "product": "CN(C)C([NH3+])([SiH3])[S-]",
      "barrier": 32,
      "error": 1,
      "type": "[1,3] hydrogen shift"
    },
    {
      "product": "CN(C)C([SiH3])=S.N",
      "barrier": 32,
      "error": 1,
      "type": "loss of ammonia"
    },
    {
      "product": "CN(C)C(=N)[SiH3].S",
      "barrier": 52,
      "error": 1,
      "type": "loss of hydrogen sulfide"
    },
    {
      "product": "CN(C)C1(N)[SiH2]S1.[H][H]",
      "barrier": 64,
      "error": 1,
      "type": "loss of hydrogen"
    }
  ]
}


{
  "reactant": "C#C[C@@H](C)[C@H](C)[C@](O)(S)Cl",
  "reactions_kcal_mol": [
    {
      "product": "C#C[C@@H](C)[C@H](C)C(O)=S.Cl",
      "barrier": 29,
      "error": 1,
      "type": "loss of hydrogen chloride"
    },
    {
      "product": "C#C[C@@H](C)[C@H](C)C(=O)Cl.S",
      "barrier": 46,
      "error": 1,
      "type": "loss of hydrogen sulfide"
    },
    {
      "product": "C=C1S[C@](O)(Cl)[C@@H](C)[C@@H]1C",
      "barrier": 57,
      "error": 1
    }
  ]
}


{
  "reactant": "C=C1COC(F)O1",
  "reactions_kcal_mol": [
    {
      "product": "O=C1CC1.O=CF",
      "barrier": 59,
      "error": 1
    },
    {
      "product": "C=C(F)COC=O",
      "barrier": 67,
      "error": 1
    },
    {
      "product": "C=C(CF)OC=O",
      "barrier": 71,
      "error": 1
    },
    {
      "product": "C=CCOC(=O)F",
      "barrier": 92,
      "error": 1
    }
  ]
}


{
  "reactant": "COO/C=C/C#N",
  "reactions_kcal_mol": [
    {
      "product": "C=O.N#CCC=O",
      "barrier": 19,
      "error": 2,
      "type": "loss of formaldehyde"
    },
    {
      "product": "COC(C#N)C=O",
      "barrier": 20,
      "error": 2,
      "type": "[1,3] shift of a group"
    }
  ]
}


{
  "reactant": "COC/C=C(\\Br)SC",
  "reactions_kcal_mol": [
    {
      "product": "C=CC(Br)SC.C=O",
      "barrier": 51,
      "error": 1,
      "type": "loss of formaldehyde"
    }
  ]
}


{
  "reactant": "C=CN.C=CO",
  "reactions_kcal_mol": [
    {
      "product": "CC(N)CC=O",
      "barrier": 22,
      "error": 1,
      "type": "addition"
    },
    {
      "product": "CC=N.CC=O",
      "barrier": 24,
      "error": 1
    },
    {
      "product": "CC(O)CC=N",
      "barrier": 34,
      "error": 1,
      "type": "addition"
    },
    {
      "product": "C=CN.CC=O",
      "barrier": 34,
      "error": 1,
      "type": "hydrogen shift, carried by another molecule"
    },
    {
      "product": "NCCCC=O",
      "barrier": 35,
      "error": 1,
      "type": "addition"
    },
    {
      "product": "N=CCCCO",
      "barrier": 36,
      "error": 1,
      "type": "addition"
    }
  ]
}


{
  "reactant": "NSC1(O)CNOC1=O",
  "reactions_kcal_mol": [
    {
      "product": "N.O=C1CNS1.O=C=O",
      "barrier": 38,
      "error": 2
    },
    {
      "product": "NSC1(O)ONCC1=O",
      "barrier": 42,
      "error": 1
    },
    {
      "product": "O=C1NSC1(O)CNO",
      "barrier": 56,
      "error": 1
    },
    {
      "product": "NSC(=O)CNO.[C-]#[O+]",
      "barrier": 65,
      "error": 1,
      "type": "loss of carbon monoxide"
    },
    {
      "product": "NSc1c[nH]oc1=O.O",
      "barrier": 75,
      "error": 1,
      "type": "loss of water"
    },
    {
      "product": "NS[C@@]1(O)CN2O[C@@]21O",
      "barrier": 94,
      "error": 1
    }
  ]
}